Isomers, calculated energies in kcal/mol (gas phase, no zero-point energy; best shapes found; from a machine-learned potential, ±0.4 kcal/mol)

| isomer | energy |
|---|---|
| C/C(F)=N\C=N | 0.0 |
| CC(F)N1C=N1 | 56.1 |
| C/C=[N+]1\[N-]C1F | 60.2 |